Substitution at carbon, calculated barrier and reaction energy (gas phase, electronic energies; relative to the pair in contact; products in contact; closed-shell steps only; from a machine-learned potential)

(barrier, reaction energy; kcal/mol)
CC(=O)[O-].FC(F)(F)OC1CO1 | CC(=O)OC1CO1.[O-]C(F)(F)F | 26.0 ± 0.9 | -8.8 ± 0.8
C=[N+]([O-])[O-].CC(C)(C)CBr | C=[N+]([O-])OCC(C)(C)C.[Br-] | 18.4 ± 0.9 | -13.9 ± 0.8
C=[O+]C.CC(=O)OC1CO1 | C=O.CC(=O)[O+](C)C1CO1 | 19.1 ± 0.4 | 6.9 ± 0.4
BrC1CO1.C[S-] | CSC1CO1.[Br-] | 13.8 ± 0.5 | -36.0 ± 0.5
BrC1CO1.C[O-] | COC1CO1.[Br-] | 12.3 ± 0.6 | -53.3 ± 0.5
[F-].c1ccc(OC2CO2)cc1 | FC1CO1.[O-]c1ccccc1 | 36.4 ± 0.8 | -2.5 ± 0.8
ClCC1CO1.[CH2-]C#N | N#CCCC1CO1.[Cl-] | 11.9 ± 0.6 | -54.4 ± 0.6
C=CCc1ccccc1.C=[N+]([O-])[O-] | C=CO[N+]([CH2-])=O.[CH2-]c1ccccc1 | 65.6 ± 0.9 | 49.6 ± 0.9
FCC1CO1.[OH-] | OCC1CO1.[F-] | 18.8 ± 0.4 | -34.6 ± 0.4
C=[N+]([O-])[O-].[N-]=[N+]=NCCl | [Cl-].[N-]=[N+]=NCC[N+](=O)[O-] | 18.1 ± 0.6 | -38.8 ± 0.7
FC(F)(F)OC1CO1.[CH2-]C#N | C=C=NC1CO1.[O-]C(F)(F)F | 26.2 ± 0.8 | -18.3 ± 0.8